[R]CC(N)(O)Br (loss of ammonia): calculated barriers for 7 substituents R (electronic energies, gas phase; products apart; lowest routes found; from a machine-learned potential, ±0.6 kcal/mol)

R = propargyl: C#CCCC(N)(O)Br → C#CCCC(=O)Br.N

R,barrier relative to R = H / kcal/mol,reaction energy / kcal/mol
allyl,-1,5
ethynyl,-1,8
H,0,6
2-hydroxyethyl,0,6
propargyl,1,7
acetyl,1,8
dimethylamino,3,7
(R = H: 38 kcal/mol)